Calculated reaction energies (gas phase, electronic energies; machine-learned potential, ±0.5 kcal/mol)

C=CC[C@H:1]1[O:2][C@H:3]1[Cl:4]>>C=CC[CH:1]([CH:3]=[O:2])[Cl:4]
broken C1–O2, C3–Cl4; formed C1–Cl4
ΔE = -19.4 kcal/mol

C=C[CH2:3][C@@H:1]1[C@H](Cl)[O:2]1>>C=C/[CH:3]=[CH:1]/C(Cl)[OH:2]
broken C1–O2, C3–H4; formed O2–H4
ΔE = -16.8 kcal/mol

C=CC[C@H:1]1[O:2][C@H:3]1Cl>>C=CC[C:1](=[O:2])[CH2:3]Cl
broken C1–H4, O2–C3; formed C3–H4
ΔE = -23.0 kcal/mol

C=CC[C@H:1]1[O:2][C@H:3]1Cl>>C=CC[CH2:1][C:3](Cl)=[O:2]
broken C1–O2, C3–H4; formed C1–H4
ΔE = -32.3 kcal/mol